Calculated reactions, lowest barriers found (gas phase, electronic energies; products apart; closed-shell steps only; ±0.6 kcal/mol)

Reactant: C[C@]1(O)NC(=N)C[C@H]1S
Product: C[C@]1(O)NC(=[NH2+])C[C@H]1[S-]
Barrier: 33.5 kcal/mol
Reaction energy: 13.4 kcal/mol

Reactant: C[C@]1(O)NC(=N)C[C@H]1S
Product: CC(=O)C(S)CC(=N)N
Barrier: 47.0 kcal/mol
Reaction energy: 3.4 kcal/mol

Reactant: C[C@]1(O)NC(=N)C[C@H]1S
Product: C[C@]1(O)N=C(N)C[C@H]1S
Barrier: 50.5 kcal/mol
Reaction energy: -1.6 kcal/mol

Reactant: C[C@]1(O)NC(=N)C[C@H]1S
Product: CC1=NC(=N)CC1S.O
Barrier: 61.1 kcal/mol
Reaction energy: 15.7 kcal/mol

Reactant: C[C@]1(O)NC(=N)C[C@H]1S
Product: C=C(O)C(S)CC(=N)N
Barrier: 65.1 kcal/mol
Reaction energy: 16.9 kcal/mol


Reactant: COCNC(=O)C(C)O
Product: C=CC(=O)NCOC.O
Barrier: 74.6 kcal/mol
Reaction energy: 15.6 kcal/mol

Reactant: COCNC(=O)C(C)O
Product: C[C@H](O)[C@@]1(O)COCN1
Barrier: 82.8 kcal/mol
Reaction energy: 7.8 kcal/mol

Reactant: COCNC(=O)C(C)O
Product: C=O.COC(=N)C(C)O
Barrier: 86.1 kcal/mol
Reaction energy: 31.1 kcal/mol

Reactant: COCNC(=O)C(C)O
Product: C=O.CNC(=O)C(C)O
Barrier: 87.2 kcal/mol
Reaction energy: 13.4 kcal/mol


Reactant: C/C=N/C(C)CCO
Product: C[C@H]1CCO[C@@H](C)N1
Barrier: 51.5 kcal/mol
Reaction energy: -9.9 kcal/mol

Reactant: C/C=N/C(C)CCO
Product: C[C@H]1C[C@H](O)[C@@H](C)N1
Barrier: 94.7 kcal/mol
Reaction energy: -8.6 kcal/mol

Reactant: C/C=N/C(C)CCO
Product: C/C=N/C(C)C.C=O
Barrier: 95.6 kcal/mol
Reaction energy: 20.4 kcal/mol

Reactant: C/C=N/C(C)CCO
Product: CCN1OCCC1C
Barrier: 102.6 kcal/mol
Reaction energy: 28.9 kcal/mol


Reactant: C/C(=C/C(=O)S)CP
Product: C/C(=C/C(O)=S)CP
Barrier: 30.2 kcal/mol
Reaction energy: 2.7 kcal/mol

Reactant: C/C(=C/C(=O)S)CP
Product: CC(=C/P)/C=C(\O)S
Barrier: 36.1 kcal/mol
Reaction energy: 18.5 kcal/mol

Reactant: C/C(=C/C(=O)S)CP
Product: CC1(/C=C(\O)S)CP1
Barrier: 43.4 kcal/mol
Reaction energy: 17.8 kcal/mol

Reactant: C/C(=C/C(=O)S)CP
Product: C=C(C)/C=C(/S)OP
Barrier: 46.6 kcal/mol
Reaction energy: 16.7 kcal/mol

Reactant: C/C(=C/C(=O)S)CP
Product: CC1C=C(S)OPC1
Barrier: 56.8 kcal/mol
Reaction energy: -7.3 kcal/mol

Reactant: C/C(=C/C(=O)S)CP
Product: CC1=CC(=O)PC1.S
Barrier: 63.9 kcal/mol
Reaction energy: 3.9 kcal/mol

Reactant: C/C(=C/C(=O)S)CP
Product: CC1(CC(=O)S)CP1
Barrier: 64.3 kcal/mol
Reaction energy: 0.8 kcal/mol